Dissociation, calculated (gas phase, electronic energies; products in contact; closed-shell steps only; machine-learned potential)

barrier, reaction energy in kcal/mol
NC(Cl)CO → [Cl-].[NH2+]=CCO: 25 ± 1, +13 ± 1
C[C+](C)C(C)C(F)F → CC=C(C)C.F[CH+]F: 67 ± 2, +65 ± 2
CC(=O)NC(Cl)CO → CC(=O)/[NH+]=C/CO.[Cl-]: 27 ± 1, +20 ± 1
O=C(S)NC(Cl)N1C=NCC1 → O=C(S)N/C=[N+]1\C=NCC1.[Cl-]: 17 ± 1, 0 ± 1